[1,3] shift of a group: 6 computed examples (gas phase, electronic energies; closed-shell steps only)

barrier, reaction energy in kJ/mol
- C=C(C)C(N)=O → CC(=C=O)CN: 276 ± 2, +107 ± 2
- C/C(=C\CO)N(C)C → C=CC(C)(O)N(C)C: 221 ± 2, -6 ± 2
- C=C(C)S(C)(=O)=O → C=C=S(C)(=O)OC: 467 ± 2, +298 ± 2
- Cl[C@H]1OC2=C[C@@H]1CO2 → O=C1O[C@H](Cl)[C@H]2C[C@@H]12: 73 ± 9, -432 ± 9
- C/C=C/CO → C=CC(C)O: 283 ± 1, -5 ± 1
- CC(C)(C)N(O)C(=O)Br → CC(C)(C)O/C(Br)=N/O: 267 ± 3, +56 ± 3